Calculated barriers for different R in [R]CC(=O)C=C ([1,3] hydrogen shift) (electronic energies, gas phase; closed-shell steps only; lowest routes found; from a machine-learned potential)

R = trimethylsilyl: C=CC(=O)C[Si](C)(C)C → C=C=C(O)C[Si](C)(C)C

| R | barrier (eV) | reaction energy (eV) |
|---|---|---|
| trimethylsilyl | 2.96 ± 0.03 | 1.19 ± 0.03 |
| silyl | 3.03 ± 0.02 | 1.15 ± 0.02 |
| dimethylphosphino | 3.08 ± 0.02 | 1.14 ± 0.02 |
| H | 3.09 ± 0.01 | 1.11 ± 0.01 |
| tert-butyl | 3.09 ± 0.02 | 1.08 ± 0.02 |
| isopropyl | 3.09 ± 0.01 | 1.09 ± 0.01 |
| methoxymethyl | 3.11 ± 0.01 | 1.13 ± 0.01 |
| vinyl | 3.11 ± 0.01 | 1.09 ± 0.01 |
| 2-hydroxyethyl | 3.14 ± 0.01 | 1.12 ± 0.01 |
| fluoromethyl | 3.15 ± 0.02 | 1.11 ± 0.02 |
| aminomethyl | 3.15 ± 0.02 | 1.14 ± 0.02 |
| propargyl | 3.15 ± 0.01 | 1.12 ± 0.01 |
| dimethylamino | 3.16 ± 0.02 | 0.98 ± 0.02 |
| formyl | 3.17 ± 0.01 | 1.09 ± 0.01 |
| trifluoromethyl | 3.17 ± 0.03 | 1.03 ± 0.03 |
| mercapto | 3.18 ± 0.02 | 1.09 ± 0.02 |
| amino | 3.18 ± 0.02 | 1.07 ± 0.02 |
| 2-oxopropyl | 3.18 ± 0.02 | 1.16 ± 0.02 |
| carbamoyl | 3.19 ± 0.02 | 1.09 ± 0.02 |
| chloro | 3.19 ± 0.02 | 1.05 ± 0.02 |
| methoxycarbonyl | 3.20 ± 0.02 | 1.03 ± 0.02 |
| bromo | 3.20 ± 0.02 | 1.05 ± 0.02 |
| carboxymethyl | 3.21 ± 0.02 | 1.17 ± 0.02 |
| hydroxymethyl | 3.22 ± 0.01 | 1.17 ± 0.01 |
| trifluoromethoxy | 3.23 ± 0.03 | 1.05 ± 0.03 |
| cyano | 3.23 ± 0.02 | 1.08 ± 0.02 |
| acetamido | 3.24 ± 0.03 | 1.07 ± 0.03 |
| hydroxy | 3.25 ± 0.01 | 1.19 ± 0.01 |
| methylthio | 3.27 ± 0.02 | 1.14 ± 0.02 |